Addition: 6 computed examples (gas phase, electronic energies; relative to separate molecules; closed-shell steps only; machine-learned potential)

(reaction energy, barrier; kcal/mol)
C/N=N\S.C=N/C=C\C#N | CN(CN=C=CC#N)NS | -3.7 ± 0.7 | 31.2 ± 0.7
CCC1C=C1.[C-]#[N+]C(=O)SN | [CH]N(C(=O)SN)C1C=C1CC | 0.5 ± 0.8 | 35.8 ± 0.8
CC#CC(F)Cl.CC(S)C(=N)S | C/C(=C/[C@@H](F)Cl)S[C@@H](C)C(=N)S | -38.6 ± 0.8 | 59.6 ± 2.2
C/C=N/NCF.O=Cc1cnc[nH]1 | C/C=N/N(CF)C1(C=O)CN=CN1 | 7.4 ± 0.9 | 63.0 ± 1.0
CC#CC(=O)Br.COCC(C)C | CC#CC(O)(Br)C(C)(C)COC | -9.0 ± 0.8 | 82.8 ± 0.8
C/C=C/SNC.NC1CCC=N1 | CC[C@@H](SNC)[C@@H]1C=N[C@@H](N)C1 | -21.4 ± 0.8 | 84.4 ± 0.9